Calculated reaction energies (electronic energies, gas phase; products in contact; from a machine-learned potential, ±0.03 eV)

C#C[CH2:4][CH2:1][O:2]S(=O)([O-])=[O:3]>>C#C[CH:4]=[CH2:1].O=S([O-])(=[O:2])[OH:3]
broken C1–O2, C4–H5; formed O3–H5
reaction energy 0.34 eV

C#[C:3][CH2:2]COS(=O)([O-])=[O:1]>>C#[C-:3].O=S1(=O)OC[CH2:2][O:1]1
broken C2–C3; formed O1–C2
reaction energy 2.81 eV

O=[S:1](=O)(OCC[C:3]#[CH:4])[O-:2]>>O=[S:1]1([O-])=[C:3]([CH:4]=[O:2])CCO1
broken S1–O2; formed S1–C3, O2–C4
reaction energy -0.07 eV